Calculated reactions and barriers (gas phase, electronic energies; reactants and products apart; closed-shell steps only; from a machine-learned potential, ±3 kJ/mol)

C1C[NH:2]C2=[C:1]1NO2.C1NS[CH:4]=[CH:3]1>>C1C[N:2]=C2ON[C@@:1]12[C@H:4]1SNC[CH2:3]1
broken N2-H5; formed C1-C4, H5-C3
activation energy 108 kJ/mol   ΔE -202 kJ/mol

C1C[NH:2]C2=[C:1]1NO2.C1NS[CH:4]=[CH:3]1>>C1C[N:2]=C2ON[C@@:1]12[C@H:3]1CNS[CH2:4]1
broken N2-H5; formed C1-C3, H5-C4
activation energy 129 kJ/mol   ΔE -204 kJ/mol

* * *

C[SiH2]C(C(=C=[CH2:1])N=[CH2:2])C1=CC1>>C[SiH2]C(C1=CC1)/C(C#[CH:1])=N/[CH3:2]
broken C1-H3; formed C2-H3
activation energy 173 kJ/mol   ΔE -11 kJ/mol

C=N[C:2](C([SiH2]C)[C:3]1=C[CH2:4]1)=[C:1]=C>>C=N[C@:2]1([CH:1]=C)[C@@H]([SiH2]C)[C:3]12C=[CH:4]2
broken C4-H5; formed C1-H5, C2-C3
activation energy 222 kJ/mol   ΔE 17 kJ/mol

C=C=C(N=C)[CH:1]([SiH2]C)[C:2]1=C[CH2:3]1>>C=C=C(N=C)/[C:1]([SiH2]C)=[CH:2]\C=[CH2:3]
broken C1-H4, C2-C3; formed C2-H4
activation energy 244 kJ/mol   ΔE -148 kJ/mol

* * *

CC(C)/[C:2](=N/[CH3:1])[Br:3]>>CC(C)[C:2]N=[CH2:1].[BrH:3]
broken C1-H4, C2-Br3; formed Br3-H4
activation energy 216 kJ/mol   ΔE 227 kJ/mol

C/[N:1]=C(\Br)[CH:2](C)C>>C[NH:1]C(Br)=[C:2](C)C
broken C2-H3; formed N1-H3
activation energy 305 kJ/mol   ΔE 42 kJ/mol

* * *

C[C:1]1([F:2])CCO[NH:3]1>>C[C:1]1=[N:3]OCC1.[FH:2]
broken C1-F2, N3-H4; formed F2-H4
activation energy 168 kJ/mol   ΔE 7 kJ/mol

C1C[C:2]([CH3:1])([F:3])NO1>>C1C[C:2](=[CH2:1])NO1.[FH:3]
broken C1-H4, C2-F3; formed F3-H4
activation energy 174 kJ/mol   ΔE 84 kJ/mol

C[C:1]1([F:2])NOC[CH2:3]1>>C[C:1]1=[CH:3]CON1.[FH:2]
broken C1-F2, C3-H4; formed F2-H4
activation energy 182 kJ/mol   ΔE 77 kJ/mol

CC1(F)N[O:3][CH2:2][CH2:1]1>>CC(F)(N[OH:3])[CH:1]=[CH2:2]
broken C1-H4, C2-O3; formed O3-H4
activation energy 351 kJ/mol   ΔE 40 kJ/mol

* * *

CO/[CH:1]=C(\C(O)CN)[OH:2]>>CO[CH2:1]C(C(O)CN)=[O:2]
broken O2-H3; formed C1-H3
activation energy 274 kJ/mol   ΔE -26 kJ/mol

CO/C=[C:1](/O)[CH:2](CN)[OH:3]>>CO/C=[CH:1]/O.NC[CH:2]=[O:3]
broken C1-C2, O3-H4; formed C1-H4
activation energy 358 kJ/mol   ΔE 93 kJ/mol

CO/C=C(/O)[CH:1]([OH:2])[CH2:3]N>>CO/C=C(/O)[CH:1]=[O:2].N[CH3:3]
broken C1-C3, O2-H4; formed C3-H4
activation energy 403 kJ/mol   ΔE 62 kJ/mol

* * *

C1C[N:3]([OH:4])[C:2]1=[NH:1].OCC(S)C[SH:5]>>OCC(S)C[S:5][C:2]1([NH2:1])CC[NH+:3]1[O-:4]
broken O4-H6, S5-H7; formed N1-H6, C2-S5, N3-H7
activation energy 132 kJ/mol   ΔE 5 kJ/mol

N=[C:1]1N(O)C[CH2:2]1.OCC(CS)[SH:3]>>N=[C:1](N(O)C[CH3:2])[S:3]C(CO)CS
broken C1-C2, S3-H4; formed C1-S3, C2-H4
activation energy 296 kJ/mol   ΔE -105 kJ/mol